Computed reactant, transition state and product (electronic energies, gas phase; from a machine-learned potential, ±0.4 kcal/mol)

ClCC1CCO1 → ClC1CCOC1

Start (Å)
Cl -0.36 -2.57 1.15
C 0.66 -1.12 0.99
C -0.21 0.07 0.68
C -0.80 0.14 -0.73
C 0.12 1.35 -0.92
O 0.62 1.23 0.43
H 1.38 -1.30 0.20
H 1.19 -0.98 1.93
H -0.91 0.25 1.49
H -0.57 -0.73 -1.35
H -1.86 0.34 -0.78
H -0.38 2.30 -1.07
H 0.92 1.23 -1.65

Saddle point (Å), 54.0 kcal/mol above the start
Cl -0.45 -2.60 1.04
C 0.86 -0.60 0.87
C -0.46 -0.16 0.73
C -0.89 0.11 -0.69
C 0.22 1.15 -0.87
O 0.70 1.16 0.52
H 1.40 -0.98 0.02
H 1.32 -0.63 1.85
H -1.08 0.01 1.60
H -0.82 -0.79 -1.30
H -1.88 0.53 -0.76
H -0.13 2.15 -1.10
H 1.03 0.87 -1.55

Product (Å), -16.1 kcal/mol from the start
Cl -0.85 -2.34 0.81
C 0.93 -0.25 0.90
C -0.54 -0.59 0.72
C -0.86 0.02 -0.65
C 0.27 1.06 -0.83
O 1.03 1.06 0.38
H 1.55 -0.96 0.32
H 1.26 -0.24 1.93
H -1.13 -0.13 1.51
H -0.82 -0.75 -1.41
H -1.85 0.47 -0.66
H -0.10 2.07 -0.99
H 0.91 0.78 -1.67

Bond lengths, start to saddle to product (Å; atoms in order): Cl1–C2 1.78, 2.40, 2.75; C3–O6 1.44, 1.77, 2.30; Cl1–C3 2.69, 2.47, 1.78; C2–O6 2.42, 1.81, 1.41